Partners for N#C/C=C\C(F)F: lowest computed barriers found (gas phase, electronic energies; relative to separate molecules)

| partner | products | barrier (kcal/mol) | reaction energy (kcal/mol) |
|---|---|---|---|
| nitrone | CN1C[C@H](C(F)F)[C@H](C#N)O1 | 8.0 ± 0.8 | -28.5 ± 0.8 |
| furan | N#C[C@H]1[C@@H](C(F)F)[C@@H]2C=C[C@H]1O2 | 19.6 ± 0.8 | -14.1 ± 0.8 |
| vinyl alcohol | N#CCC(CC=O)C(F)F | 24.8 ± 0.7 | -36.3 ± 0.7 |
| phosphaethene | CPC(C#N)C=C(F)F | 24.9 ± 0.6 | -25.3 ± 0.6 |
| pyridine | N#C[C@H]1[C@@H](C(F)F)[C@H]2C=C[C@@H]1N=C2 | 26.3 ± 0.9 | -6.3 ± 0.9 |
| hydrazine | N#CCC(NN)C(F)F | 34.4 ± 0.6 | -24.4 ± 0.6 |
| methyl vinyl ether | CO[C@H]1C[C@@H](C(F)F)C=C=N1 | 34.5 ± 0.8 | +10.6 ± 0.8 |
| boron trifluoride | FB(F)/N=C(F)/C=C\C(F)F | 36.6 ± 0.8 | +13.4 ± 0.8 |
| hydrogen chloride | N=C(Cl)/C=C\C(F)F | 40.2 ± 0.6 | -3.3 ± 0.6 |
| phosphine | N#CCC(P)C(F)F | 44.4 ± 0.6 | -25.7 ± 0.6 |
| trimethylamine | CN(C)CN=C=CCC(F)F | 45.0 ± 2.1 | -0.1 ± 0.8 |
| water | N#CCC(O)C(F)F | 51.2 ± 0.6 | -15.7 ± 0.6 |